Calculated reaction energies (electronic energies, gas phase; products apart; closed-shell steps only; machine-learned potential)

product, reaction energy (kcal/mol)

# CC1=C2CSN=C2OO1
C/C([O-])=C1\C[S+]=NC1=O	-26.9 ± 2.1  (ring opening)

# C[C@@H](F)C1(O)[C@@H](N)[C@@H]1N
C[C@@H](F)C(=O)[C@@H](N)CN	-18.4 ± 0.6

# CCC[C@@](N)(NC)O[C@H](O)S
CCCC(N)(O)NC.OC=S	+4.8 ± 0.8
CCCC(N)(NC)OC=S.O	+6.3 ± 0.8  (loss of water)
CCCC(N)(O)NC.O=CS	+3.9 ± 0.8

# CCC(C)(F)OCCCN
C/C=C(/C)OCCCN.F	+21.3 ± 0.7  (loss of hydrogen fluoride)
C=CCOC(C)(F)CC.N	+15.6 ± 0.7  (loss of ammonia)
C=C(F)CC.NCCCO	+23.1 ± 0.7
C/C=C(\C)F.NCCCO	+22.3 ± 0.7
C=CN.CCC(C)(F)OC	+21.0 ± 0.7
CCC(C)F.NCCC=O	+12.1 ± 0.7

# CN1CC(Cl)(CO)[SiH2]1
C=C(Cl)CN(C)[SiH2]O	-38.6 ± 0.6
C=C(Cl)CO.CN=[SiH2]	+46.6 ± 0.6  (retro-[2+2] cycloaddition)
C=NCC([SiH3])(Cl)CO	+14.8 ± 0.6
CN1CC(Cl)=C[SiH2]1.O	-8.7 ± 0.6  (loss of water)

# C=C([SiH2]C)C(=O)C(C)(Cl)Br
C=C=C(O[SiH2]C)C(C)(Cl)Br	+2.0 ± 0.7  ([1,3] shift of a group)
C[SiH2]C1=C(C(C)(Cl)Br)OC1	+21.0 ± 0.7  (ring closure (ring of 4))
C/[SiH]=C(/C)C(=O)C(C)(Cl)Br	+13.9 ± 0.7  ([1,3] hydrogen shift)
Br.C=C(Cl)C(=O)C(=C)[SiH2]C	+18.9 ± 0.7  (loss of hydrogen bromide)
C=C(Cl)Br.C[SiH2]C(C)=C=O	+23.7 ± 0.7
C=C=[SiH]C.CC(Cl)(Br)C=O	+57.2 ± 0.7
C=C([SiH2]C)C(=O)C(Br)CCl	0.0 ± 0.7